Lowest calculated barriers found (electronic energies, gas phase; relative to separate molecules; products apart, ions in contact; closed-shell steps only)

reaction, barrier, reaction energy (kJ/mol)
CCC(C/N=C/N)OC>>CCC(CNC=N)OC  205 ± 3  -2 ± 3
O=NC1=NC1Cl.SCC1CCC1>>O=N[C@@]1(SCC2CCC2)N[C@@H]1Cl  100 ± 4  -160 ± 4
O=NC1=NC1Cl.SCC1CCC1>>O/N=C1/[C@@H](Cl)N1[C@H]1CC[C@@H]1CS  161 ± 9  -172 ± 4
C=N[C@@H]1S[C@@H]1C.CCC(=S)BO>>C=NC(CC)SB(O)C(=S)CC  177 ± 4  -177 ± 4
C=C1CC1(N=N)C(C)=S>>C=C1C/C1=C(\C)S.N#N  41 ± 3  -186 ± 3
C=C1CC1(N=N)C(C)=S>>CC(=S)C1=C(C)C1.N#N  79 ± 3  -192 ± 3
C=C1CC1(N=N)C(C)=S>>C=C1CSC(C)=C1N=N  108 ± 3  -160 ± 3
C=C1CC1(N=N)C(C)=S>>C#CC/C(N=N)=C(/C)S  153 ± 3  -21 ± 3
C=C1CC1(N=N)C(C)=S>>C=C=C(C)C(C)=S.N#N  179 ± 3  -270 ± 3
CCP(C)/C(C)=C(\C)Br>>C/P=C(\C)C(C)Br.C=C  227 ± 3  124 ± 3
CCP(C)/C(C)=C(\C)Br>>Br.C=C=C(C)P(C)CC  237 ± 3  132 ± 3
CCP(C)/C(C)=C(\C)Br>>C=C(Br)/C(C)=P/C.CC  303 ± 3  117 ± 3
CCP(C)/C(C)=C(\C)Br>>C.C=C(Br)/C(C)=P/CC  315 ± 3  112 ± 3
CCP(C)/C(C)=C(\C)Br>>C[C@@H]1P(C)CC[C@@]1(C)Br  427 ± 3  -75 ± 3
CCS[SiH2]/N=C(\C)CCCO>>CCS[SiH2]NC1(C)CCCO1  163 ± 3  -52 ± 3
CCS[SiH2]/N=C(\C)CCCO>>C/C(CCCO)=N\[SiH3].CC=S  303 ± 3  188 ± 3
CCS[SiH2]/N=C(\C)CCCO>>C/C(CCCO)=N\[SiH2]S.C=C  305 ± 3  105 ± 3
CCS[SiH2]/N=C(\C)CCCO>>C=O.CCS[SiH2]/N=C(\C)CC  393 ± 3  85 ± 3
C#C[C@@H]1CNCC[C@@]1(N)Br>>C#CC1CNCCC1=[NH2+].[Br-]  78 ± 3  30 ± 3
C#C[C@@H]1CNCC[C@@]1(N)Br>>C=C=CCNCCC(=N)Br  256 ± 3  75 ± 3
C#C[C@@H]1CNCC[C@@]1(N)Br>>C=C1[C@@H]2CN1CC[C@@]2(N)Br  335 ± 3  20 ± 3
CC(CCl)C/C=C(\O)CF>>C=C(C)C/C=C(\O)CF.Cl  250 ± 3  74 ± 3
CC(CCl)C/C=C(\O)CF>>C=CC(O)CF.C=CCCl  277 ± 3  138 ± 3
CC(CCl)C/C=C(\O)CF>>CC(CCl)CCC(=O)CF  277 ± 3  -33 ± 3
CC(CCl)C/C=C(\O)CF>>C=CC(=O)CF.CCCCl  293 ± 3  69 ± 3
CC(CCl)C/C=C(\O)CF>>C=C(O)/C=C\C(C)CCl.F  322 ± 3  45 ± 3
CC(CCl)C/C=C(\O)CF>>C=C(O)/C=C/C(C)CCl.F  323 ± 3  34 ± 3
C=C(O)CB(C)C>>C=C=C.CB(C)O  150 ± 2  -3 ± 2
C=C(O)CB(C)C>>CB(C)CC(C)=O  230 ± 2  -49 ± 2
C=C(O)CB(C)C>>C=C(C)OB(C)C  285 ± 2  -125 ± 2
C=C(O)CB(C)C>>C=C=CB(C)C.O  285 ± 2  100 ± 2
C=C(O)CB(C)C>>C#CCB(C)C.O  351 ± 2  126 ± 2
C=C1[C@H]2N=C=C(Cl)O[C@@H]12>>C=C1C=C1.N#CC(=O)Cl  92 ± 3  -76 ± 3
C=C1[C@H]2N=C=C(Cl)O[C@@H]12>>C=C(C=O)/C=N/C#CCl  155 ± 3  -170 ± 3
CSC(=O)C(C)(O)Br>>Br.CSC(=O)C(C)=O  148 ± 2  52 ± 2
CSC(=O)C(C)(O)Br>>Br.C=C(O)C(=O)SC  164 ± 2  76 ± 2
CSC(=O)C(C)(O)Br>>CSC(=O)C(O)CBr  300 ± 2  17 ± 2
COC#CC(S)=C=C(C)Cl>>CC#CC(=S)C#COC.Cl  126 ± 3  45 ± 3
COC#CC(S)=C=C(C)Cl>>CO/C=C1/SC1=C=C(C)Cl  225 ± 9  -43 ± 3
COC#CC(S)=C=C(C)Cl>>C/C(Cl)=C\C(S)=C=C1CO1  260 ± 3  -43 ± 3